Calculated reaction path (electronic energies, gas phase; ±0.6 kcal/mol)

CCC/C(=C/O)C(C)C → C=C.C=C(CO)C(C)C (loss of ethylene)

Reactant (Å):
C -1.53 2.13 0.87
C -0.30 2.22 -0.02
C 0.85 1.34 0.47
C 0.55 -0.13 0.38
C 0.41 -0.83 1.51
O 0.11 -2.18 1.51
C 0.42 -0.73 -1.00
C 1.46 -1.82 -1.26
C -0.99 -1.25 -1.28
H -1.91 1.11 0.92
H -2.33 2.77 0.50
H -1.30 2.45 1.88
H 0.04 3.26 -0.07
H -0.56 1.94 -1.04
H 1.74 1.56 -0.13
H 1.09 1.61 1.50
H 0.52 -0.37 2.48
H 0.12 -2.49 2.42
H 0.62 0.08 -1.71
H 1.29 -2.67 -0.60
H 2.47 -1.45 -1.08
H 1.40 -2.17 -2.29
H -1.24 -2.06 -0.60
H -1.73 -0.45 -1.15
H -1.07 -1.62 -2.30

Transition state (Å), 63 kcal/mol above it:
C -1.57 1.61 1.12
C -0.67 2.31 0.30
C 1.16 1.35 0.28
C 0.82 0.01 0.22
C 0.18 -0.47 1.39
O -0.25 -1.80 1.40
C 0.64 -0.66 -1.12
C 1.40 -1.98 -1.20
C -0.83 -0.86 -1.49
H -0.82 0.35 1.38
H -2.41 1.10 0.67
H -1.72 1.96 2.13
H -0.23 3.23 0.67
H -0.83 2.30 -0.77
H 1.61 1.82 -0.58
H 1.47 1.76 1.24
H 0.64 -0.16 2.33
H -0.75 -1.95 2.21
H 1.08 0.02 -1.86
H 1.01 -2.70 -0.48
H 2.46 -1.84 -0.98
H 1.32 -2.41 -2.20
H -1.31 -1.55 -0.79
H -1.38 0.08 -1.47
H -0.91 -1.28 -2.49

Product (Å), at 28 kcal/mol:
C -2.40 2.33 0.96
C -1.30 2.76 0.35
C 1.88 0.91 0.31
C 0.98 -0.06 0.20
C 0.21 -0.51 1.41
O 0.34 -1.92 1.57
C 0.67 -0.70 -1.14
C 1.47 -1.99 -1.34
C -0.82 -0.96 -1.34
H -0.84 -0.23 1.29
H -3.13 1.72 0.45
H -2.61 2.57 1.99
H -0.57 3.37 0.87
H -1.09 2.51 -0.68
H 2.40 1.30 -0.56
H 2.12 1.35 1.27
H 0.60 0.02 2.29
H -0.24 -2.19 2.28
H 1.00 0.01 -1.90
H 1.20 -2.73 -0.60
H 2.54 -1.80 -1.25
H 1.28 -2.40 -2.33
H -1.18 -1.71 -0.63
H -1.41 -0.05 -1.20
H -1.01 -1.34 -2.34

Bond lengths, start to saddle to product (Å; atoms in order): C1–H10 1.09, 1.49, 3.02; C2–C3 1.53, 2.06, 3.67; C5–H10 3.08, 1.30, 1.09


C=CC1(F)C=CC(Br)=C1 → C=CC1C=C(Br)C=C1F ([1,5] shift of a group)

Reactant (Å):
C -0.86 2.40 0.19
C -0.79 1.07 0.26
C 0.42 0.28 -0.15
F 1.40 1.14 -0.62
C 0.94 -0.55 1.01
C 0.78 -1.85 0.74
C 0.24 -1.97 -0.63
Br -0.13 -3.63 -1.41
C 0.06 -0.76 -1.18
H -0.03 2.98 -0.18
H -1.76 2.92 0.50
H -1.62 0.48 0.63
H 1.31 -0.10 1.92
H 1.01 -2.69 1.37
H -0.33 -0.53 -2.16

Transition state (Å), 33 kcal/mol above it:
C -0.12 2.24 0.63
C 0.11 1.08 -0.01
C 0.17 -0.37 0.92
F 0.22 -0.05 2.23
C -1.03 -0.23 0.12
C -0.85 -1.08 -1.01
C 0.39 -1.68 -0.87
Br 1.17 -2.79 -2.17
C 1.04 -1.30 0.31
H -0.69 2.29 1.54
H 0.30 3.16 0.24
H 0.68 0.99 -0.92
H -1.96 0.18 0.48
H -1.51 -1.16 -1.85
H 2.02 -1.57 0.64

Product (Å), at -2 kcal/mol:
C -1.01 2.43 0.16
C -0.18 1.43 -0.13
C 0.65 -0.59 1.09
F 0.95 -0.04 2.26
C -0.44 0.00 0.24
C -0.42 -0.93 -0.95
C 0.54 -1.85 -0.76
Br 0.99 -3.24 -1.92
C 1.23 -1.65 0.52
H -1.94 2.26 0.68
H -0.78 3.45 -0.13
H 0.75 1.62 -0.65
H -1.39 -0.07 0.77
H -1.07 -0.84 -1.80
H 2.03 -2.26 0.91

Bond lengths, start to saddle to product (Å; atoms in order): C2–C3 1.50, 1.73, 2.50; C2–C5 2.48, 1.74, 1.50


CC(C)C(O)/C(Cl)=C(/N)F → C=CC.NC(F)/C(Cl)=C\O (loss of propene)

Reactant (Å):
C -1.69 -0.14 -0.77
C -1.24 0.62 0.47
C -0.83 2.04 0.10
C -0.12 -0.10 1.24
O -0.56 -1.33 1.78
C 1.17 -0.24 0.47
Cl 2.38 0.99 0.72
C 1.51 -1.24 -0.35
N 2.71 -1.51 -0.95
F 0.61 -2.21 -0.60
H -2.01 -1.16 -0.54
H -2.54 0.37 -1.23
H -0.89 -0.19 -1.51
H -2.08 0.66 1.17
H -0.03 2.04 -0.63
H -0.49 2.60 0.98
H -1.68 2.58 -0.33
H 0.12 0.51 2.11
H -0.68 -1.95 1.06
H 3.36 -0.74 -0.93
H 2.62 -1.93 -1.86

Transition state (Å), 62 kcal/mol above it:
C -1.27 -0.07 -0.96
C -1.29 0.62 0.27
C -1.05 2.11 0.27
C 0.12 -0.20 1.53
O -0.55 -1.26 2.06
C 1.20 -0.36 0.65
Cl 2.17 1.05 0.37
C 1.09 -1.25 -0.45
N 2.13 -1.47 -1.35
F 0.49 -2.46 -0.09
H -1.89 -0.95 -1.08
H -1.12 0.52 -1.87
H 0.02 -0.68 -0.98
H -2.00 0.26 1.00
H -0.27 2.38 -0.44
H -0.74 2.47 1.26
H -1.96 2.64 -0.01
H 0.17 0.63 2.23
H -0.39 -2.03 1.50
H 2.92 -0.87 -1.18
H 1.85 -1.40 -2.32

Product (Å), at 19 kcal/mol:
C -1.85 0.19 -1.64
C -1.80 0.72 -0.42
C -1.56 2.17 -0.14
C 0.67 -0.17 1.97
O -0.13 -1.12 2.49
C 1.25 -0.18 0.77
Cl 2.20 1.20 0.31
C 1.19 -1.22 -0.31
N 2.41 -1.88 -0.55
F 0.22 -2.18 0.11
H -2.02 -0.87 -1.79
H -1.72 0.80 -2.53
H 0.78 -0.80 -1.23
H -1.94 0.07 0.44
H -1.45 2.74 -1.06
H -0.66 2.30 0.46
H -2.39 2.59 0.43
H 0.81 0.67 2.63
H -0.23 -1.82 1.83
H 3.13 -1.70 0.14
H 2.75 -1.82 -1.49

Changing bonds at start, saddle and product (Å; atoms numbered as listed): C1–H13 1.09, 1.42, 2.84; C2–C4 1.54, 2.06, 3.55; C8–H13 2.86, 1.32, 1.09